Calculated reaction energies (electronic energies, gas phase; products apart; closed-shell steps only; ±3 kJ/mol)

reactant: N#C/C=C/C(=O)C[N+](=O)[O-]
product: N#C[C@H]1ON2CC(=O)[C@H]1O2
reaction energy: 26 kJ/mol

reactant: N#C/C=C/C(=O)CF
product: N#CC1C=C(CF)O1
reaction energy: 129 kJ/mol

reactant: N#C/C=C/C(=O)CF
product: N#C/C=C/C(O)=C\F
reaction energy: 35 kJ/mol

reactant: N#C/C=C/C(=O)CF
product: N#CC=C=C(O)CF
reaction energy: 107 kJ/mol

reactant: N#C/C=C/C(=O)CF
product: N=C=C[C@H]1C(=O)[C@@H]1F
reaction energy: 228 kJ/mol

reactant: N#C/C=C/C(=O)CF
product: N=C=C=CC(=O)CF
reaction energy: 163 kJ/mol

reactant: COC(=O)CC(=O)/C=C/SC
product: C=C(OC)OC(C=C=O)SC
reaction energy: 175 kJ/mol

reactant: COC(=O)CC(=O)/C=C/SC
product: COC(=O)/C=C(O)/C=C/SC
reaction energy: -15 kJ/mol

reactant: COC(=O)CC(=O)/C=C/SC
product: COC(=O)CC(O)=C=CSC
reaction energy: 100 kJ/mol

reactant: COC(=O)CC(=O)/C=C/SC
product: COC1(O)CC(=C=CSC)O1
reaction energy: 221 kJ/mol

reactant: COC(=O)CC(=O)/C=C/SC
product: CSC1COC(=O)CC(=O)C1
reaction energy: -34 kJ/mol

reactant: C=CC(=O)CP(C)C
product: C=CC(=C)O.C=PC
reaction energy: 167 kJ/mol

reactant: C=CC(=O)CP(C)C
product: C=CC(=C)OP(C)C
reaction energy: 8 kJ/mol

reactant: C=CC(=O)CP(C)C
product: C=C/C(O)=C/P(C)C
reaction energy: 19 kJ/mol

reactant: C=CC(=O)CP(C)C
product: C=C=C(O)CP(C)C
reaction energy: 110 kJ/mol

reactant: O=C(/C=C/C(F)F)Cc1cccs1
product: O=C1C[C@]23C=C[C@H](S2)[C@H](C(F)F)[C@@H]13
reaction energy: 150 kJ/mol

reactant: O=C(/C=C/C(F)F)Cc1cccs1
product: O=C(/C=C\C=C/C=S)/C=C/C(F)F
reaction energy: 138 kJ/mol

reactant: O=C(/C=C/C(F)F)Cc1cccs1
product: Cc1cccs1.O=C=C=CC(F)F
reaction energy: 189 kJ/mol

reactant: N#CC/C=C\C(=O)Cc1ccco1
product: N#C/C=C/C=C(\O)Cc1ccco1
reaction energy: 6 kJ/mol